Loss of methane, calculated (gas phase, no zero-point energy; closed-shell steps only; ±3 kJ/mol)

(barrier; kJ/mol)
C[BH-](C)/[NH+]=C(\C)[SiH3] | C.C=C([SiH3])NBC | 178
C[BH-](C)/[NH+]=C(\C)[SiH3] | C.CB/N=C(/C)[SiH3] | 205
CC/N=C(/C#N)NN | C.C=N/C(C#N)=N/N | 257
CNC(C)(C)P(C)O | C.C[NH+]1P([O-])C1(C)C | 281
CCC/C(=C/O)C(C)CC | C.CC/C=C(\C=O)CCC | 284
CC#CC1=NC(C)(S)CC1 | C.CC#CC1=CCC(S)=N1 | 318
CCCCCC(C)(O)OC | C.CCCCCC(=O)OC | 333
C/C=C(\CC)P(F)C(C)F | C.C=CC(=C)P(F)C(C)F | 348
C=NC(C)(O)CC(N)N | C.C=NC(=O)CC(N)N | 365
CCC(C)(O)C#CCF | C.CCC(=O)C#CCF | 382
CC(CN)(NO)OCO | C.NC/C(=N\O)OCO | 418
CCC(C)(NC)C(=O)CNC | C.CC/C(=N/C)C(=O)CNC | 439